Calculated start, saddle point and product (gas phase, no zero-point energy; from a machine-learned potential, ±0.8 kcal/mol)

CC(=O)CCO.[CH2-]C#N → C/C([O-])=C/CO.CC#N (hydrogen transfer between molecules)

Reactant (Å):
C -1.14 -0.42 0.38
C -1.09 -0.87 -1.04
O -1.60 -1.14 1.26
C -0.59 0.95 0.68
C -0.32 1.17 2.15
O -1.49 1.05 2.95
H -0.06 -1.16 -1.30
H -1.34 -0.05 -1.71
H -1.75 -1.72 -1.19
H 0.31 1.10 0.07
H -1.33 1.67 0.32
H 0.44 0.46 2.49
H 0.07 2.18 2.31
H -1.83 0.18 2.73
C 2.31 -1.36 -2.14
C 2.16 -0.03 -1.77
N 1.95 1.08 -1.43
H 2.95 -1.97 -1.52
H 2.33 -1.57 -3.20

Transition state (Å), 8 kcal/mol above it:
C -1.11 -0.98 -0.04
C -1.35 -1.31 -1.50
O -1.26 -1.88 0.81
C -0.58 0.32 0.25
C -0.42 0.63 1.72
O -1.60 0.38 2.50
H -0.39 -1.52 -1.96
H -1.79 -0.47 -2.03
H -1.99 -2.19 -1.58
H 0.66 0.25 -0.23
H -1.00 1.11 -0.36
H 0.40 0.04 2.13
H -0.18 1.68 1.86
H -1.81 -0.54 2.29
C 2.12 0.25 -0.75
C 2.59 1.59 -0.64
N 2.89 2.71 -0.52
H 2.68 -0.44 -0.13
H 2.08 -0.08 -1.78

Product (Å), at -14 kcal/mol:
C -1.09 -0.49 -0.65
C -1.45 -0.69 -2.11
O -0.67 -1.55 -0.03
C -1.24 0.75 -0.09
C -0.96 1.04 1.36
O -0.77 -0.12 2.14
H -0.58 -1.08 -2.64
H -1.78 0.23 -2.59
H -2.23 -1.44 -2.18
H 1.47 0.46 -0.11
H -1.62 1.56 -0.70
H -0.07 1.69 1.47
H -1.80 1.61 1.79
H -0.71 -0.86 1.47
C 2.01 -0.26 0.49
C 3.45 -0.04 0.41
N 4.59 0.14 0.35
H 1.66 -0.18 1.52
H 1.74 -1.25 0.13

Bond lengths, start to saddle to product (Å; atoms in order): C4-H10 1.10, 1.34, 2.72; H10-C15 3.87, 1.54, 1.09


COP(=O)(OC)O/C=C/CC(F)(F)F → C#CCC(F)(F)F.COP(=O)(O)OC

Reactant (Å):
C 0.65 -0.39 1.03
C 0.91 -1.38 0.19
C 2.10 -2.26 0.40
O -0.42 0.47 0.98
P -1.20 0.86 -0.35
O -1.59 -0.21 -1.25
O -2.42 1.65 0.23
C -2.23 2.73 1.15
O -0.21 1.93 -0.96
C -0.46 2.35 -2.31
C 1.72 -3.69 0.66
F 2.80 -4.45 0.87
F 0.94 -3.81 1.74
F 1.05 -4.23 -0.37
H 1.27 -0.17 1.89
H 0.24 -1.58 -0.64
H 2.69 -1.93 1.25
H 2.75 -2.27 -0.48
H -3.21 3.15 1.33
H -1.57 3.48 0.73
H -1.81 2.35 2.08
H -0.44 1.50 -2.98
H -1.44 2.84 -2.38
H 0.32 3.06 -2.56

Transition state (Å), 56 kcal/mol above it:
C 1.33 -0.35 1.53
C 1.26 -1.28 0.70
C 2.10 -2.48 0.41
O -0.02 0.97 1.38
P -0.71 1.00 0.05
O -0.70 -0.33 -0.69
O -2.22 1.43 0.15
C -2.54 2.67 0.80
O -0.01 2.12 -0.82
C -0.39 2.27 -2.19
C 1.28 -3.73 0.24
F 2.07 -4.77 -0.06
F 0.62 -4.04 1.36
F 0.38 -3.62 -0.74
H 1.71 0.20 2.36
H 0.13 -0.91 -0.18
H 2.84 -2.68 1.18
H 2.63 -2.33 -0.53
H -3.60 2.82 0.65
H -1.98 3.49 0.35
H -2.31 2.60 1.86
H -0.38 1.31 -2.70
H -1.38 2.71 -2.26
H 0.34 2.94 -2.64

Product (Å), at 20 kcal/mol:
C 1.66 -0.81 1.77
C 1.99 -1.80 1.17
C 2.40 -3.00 0.45
O -0.08 1.69 1.54
P -0.63 1.47 0.21
O -0.42 0.05 -0.42
O -2.19 1.61 0.06
C -2.80 2.79 0.61
O -0.02 2.49 -0.83
C -0.41 2.41 -2.21
C 1.23 -3.92 0.18
F 1.64 -4.98 -0.54
F 0.69 -4.39 1.30
F 0.27 -3.31 -0.51
H 1.33 0.09 2.24
H 0.18 -0.50 0.11
H 3.13 -3.56 1.03
H 2.84 -2.74 -0.51
H -3.86 2.70 0.43
H -2.41 3.68 0.12
H -2.60 2.84 1.68
H -0.23 1.42 -2.60
H -1.46 2.67 -2.32
H 0.20 3.14 -2.74

Bond lengths, start to saddle to product (Å; atoms in order): C1-O4 1.38, 1.89, 3.05; C2-H16 1.08, 1.48, 2.47; O6-H16 2.37, 1.14, 0.97